Calculated reaction path (electronic energies, gas phase; from a machine-learned potential, ±0.6 kcal/mol)

C=C1CCN/C1=C/S → CC1=C(C=S)NCC1 ([1,5] hydrogen shift)

17
reactant, positions in Å
C -1.136 -1.081 -1.301
C -0.223 -0.376 -0.627
C 1.210 -0.164 -1.048
C 1.940 -0.151 0.297
N 0.949 0.348 1.256
C -0.349 0.246 0.706
C -1.437 0.711 1.345
S -3.086 0.797 0.752
H -0.883 -1.529 -2.251
H -2.129 -1.249 -0.914
H 1.568 -0.929 -1.735
H 1.305 0.812 -1.529
H 2.827 0.478 0.298
H 2.240 -1.162 0.575
H 1.161 1.243 1.663
H -1.321 1.127 2.337
H -2.795 0.871 -0.552

17
transition state, 23 kcal/mol above the reactant
C -1.367 -0.726 -1.281
C -0.262 -0.388 -0.497
C 1.156 -0.199 -0.980
C 1.934 -0.204 0.341
N 0.984 0.257 1.370
C -0.319 0.106 0.825
C -1.429 0.754 1.324
S -2.968 0.750 0.612
H -1.199 -0.832 -2.347
H -2.096 -1.418 -0.877
H 1.476 -0.982 -1.665
H 1.242 0.761 -1.495
H 2.817 0.428 0.325
H 2.246 -1.221 0.584
H 1.167 1.201 1.677
H -1.267 1.462 2.130
H -2.274 0.244 -0.773

17
product, -4 kcal/mol relative to the reactant
C -1.395 -0.600 -1.433
C -0.296 -0.164 -0.531
C 1.142 -0.131 -0.981
C 1.906 -0.004 0.344
N 0.924 0.467 1.341
C -0.362 0.253 0.756
C -1.512 0.415 1.614
S -3.064 0.611 1.162
H -1.027 -1.336 -2.148
H -2.231 -1.016 -0.876
H 1.424 -1.025 -1.536
H 1.297 0.726 -1.645
H 2.758 0.669 0.295
H 2.266 -0.984 0.658
H 1.061 1.441 1.577
H -1.264 0.422 2.674
H -1.791 0.247 -1.999

Changing bonds at start, saddle and product (Å; atoms numbered as listed): S8–H17 1.34, 1.63, 3.43; C1–H17 2.67, 1.42, 1.09